Isomers, calculated energies in eV (electronic energies, gas phase; best shapes found; from a machine-learned potential, ±0.02 eV)

| isomer | energy |
|---|---|
| CC(C)NC(=N)CCl | 0.00 |
| CC(C)N/C(N)=C\Cl | 0.40 |
| CC(C)[NH2+]/C([NH-])=C\Cl | 1.93 |

---

| isomer | energy |
|---|---|
| Oc1cc(C2CCC2)ccn1 | 0.00 |
| O=c1cc(C2CCC2)cc[nH]1 | 0.01 |
| OC1=NC=C=C(C2CCC2)C1 | 3.11 |

---

| isomer | energy |
|---|---|
| CCN1CC=CC(SC)=C1Cl | 0.00 |
| C=C/C=C(SC)\C(Cl)=N\CC | 0.24 |
| C=CC/C(SC)=C(Cl)/N=C/C | 0.42 |
| C=C=C/C(SC)=C(/Cl)NCC | 1.18 |

---

| isomer | energy |
|---|---|
| CC/C=C(/Cl)C(C)=S | 0.00 |
| C=C(SC)/C(Cl)=C/C | 0.06 |
| C=C/C(Cl)=C(/C)SC | 0.07 |
| C=C(SC)/C(Cl)=C\C | 0.17 |
| CSC1(C)CC=C1Cl | 0.43 |
| C=C[C@]1(Cl)C[C@@H]1SC | 0.56 |

---

| isomer | energy |
|---|---|
| C=C(SC)/C(C)=C\O | 0.00 |
| CS/C=C/C(C)=C\O | 0.08 |
| CS[C@H]1C[C@]1(C)C=O | 0.11 |

---

| isomer | energy |
|---|---|
| COCc1cc[nH]c(=O)c1 | 0.00 |
| COCc1ccnc(O)c1 | 0.00 |
| OC1=NCC=C2COCC21 | 0.56 |
| COCC1=CC=NC(=O)C1 | 0.99 |

---

| isomer | energy |
|---|---|
| CO[C@]12CC=N[C@@]1(C)CCN2 | 0.00 |
| C=NC1(OC)CC=NC1(C)C | 0.72 |
| CO[C@]12C[C]N[C@@]1(C)CCN2 | 1.44 |

---

| isomer | energy |
|---|---|
| O=C(S)CCC(=S)S | 0.00 |
| CCC(=O)C(=S)SS | 0.17 |
| O=C1CCC1(S)SS | 0.53 |
| O=CCCC(=[SH+])S[S-] | 0.62 |
| O[C@]12CC[C@@]1(S)SS2 | 0.86 |
| O[C@]12CC[C@@]1(SS)S2 | 1.05 |
| OC12CCC1(S)S2=S | 1.34 |

---

| isomer | energy |
|---|---|
| C[Si](C)(C)/C=C/B(O)O | 0.00 |
| C[Si]1(C)CC1CB(O)O | 0.89 |
| C[Si](C)(C)CC1OB1O | 1.32 |

---

| isomer | energy |
|---|---|
| C=CC(=S)C=N | 0.00 |
| N=CC1=CCS1 | 0.12 |
| [S-]C1=CC[NH+]=C1 | 0.19 |
| C=CC(S)=C=N | 0.41 |
| C=C=C(S)C=N | 0.69 |